Lowest calculated barriers found (gas phase, no zero-point energy; reactants and products apart; closed-shell steps only; ±0.6 kcal/mol)

{"reactant": "C=C1[C@H](CC)C[C@]1(C)F", "reactions_kcal_mol": [{"product": "C=C1CC(CC)C1=C.F", "barrier": 61.2, "reaction_energy": 17.1, "type": "loss of hydrogen fluoride"}, {"product": "C=C(C)F.C=C=CCC", "barrier": 68.8, "reaction_energy": 33.4, "type": "retro-[2+2] cycloaddition"}, {"product": "C[C@]1(F)C[C@H]2CCC[C@@H]21", "barrier": 109.5, "reaction_energy": 3.4}]}
{"reactant": "C1CNSSC1.C=C1C(C)P1C", "reactions_kcal_mol": [{"product": "C[C@H]1P(C)[C@]1(C)N1CCCSS1", "barrier": 50.1, "reaction_energy": -27.9, "type": "addition"}]}